Calculated reactions, lowest barriers found (electronic energies, gas phase; reactants and products apart; closed-shell steps only)

product, reaction energy, barrier (kJ/mol)

Reactions of C=C(CN)C(F)COC
C=C(/C=C\OC)CN.F	+29 ± 3	270 ± 3  (loss of hydrogen fluoride)
C=C(/C=C/OC)CN.F	+25 ± 3	273 ± 3  (loss of hydrogen fluoride)
COC[C@@H](F)[C@H]1C[C@H]1N	+19 ± 3	301 ± 3
C=C(F)C(=C)CN.CO	+49 ± 3	315 ± 3  (loss of methanol)
C=C=CCOC.C=N.F	+200 ± 3	315 ± 3
C.C=C(CN)C(F)C=O	+1 ± 3	382 ± 9  (loss of methane)

Reactions of CSc1ccco1.P/C=C/CSCl
CSC1=C[C@@H]([C@@H](C=P)CSCl)CO1	-30 ± 4	136 ± 4  (addition)
CS[C@@]1([C@H](C=P)CSCl)CC=CO1	-39 ± 4	139 ± 4  (addition)
CS[C@@H]1OC=C[C@H]1[C@H](C=P)CSCl	-34 ± 4	145 ± 4  (addition)
CSC1=CC[C@@H]([C@H](P)/C=C\SCl)O1	-40 ± 4	162 ± 4  (addition)
CS[C@@H]1C=C[C@@H](P/C=C/CSCl)O1	-23 ± 4	170 ± 4  (addition)
CS[C@@H]1C=C[C@@H](/C(P)=C\CSCl)O1	-25 ± 4	226 ± 4  (addition)
CSC1(/C(P)=C\CSCl)C=CCO1	-19 ± 4	244 ± 4  (addition)

Reactions of O[C@@]1(F)O[C@@H]2C[C@@H]21
O=C(F)[C@H]1C[C@H]1O	-109 ± 2	150 ± 2
O=CC/C=C(/O)F	-72 ± 2	174 ± 2
O=C(F)OC1CC1	-105 ± 2	302 ± 2